[3+2] cycloaddition, calculated reaction energy (electronic energies, gas phase; relative to separate molecules; closed-shell steps only; from a machine-learned potential, ±3 kJ/mol)

reaction energy in kJ/mol
C#[N+][O-].CC#CCC(=O)Cl | CC#CCC1(Cl)OC=NO1 | -128
C=CCCC(=O)Cl.O=[O+][O-] | O=C(Cl)CCC1COOO1 | -238
C=[N+]=[N-].O=C(Cl)Cc1ccco1 | O=C(Cl)CC1=C[C@H]2CN=N[C@H]2O1 | -94
C=CCCC(=O)Cl.C=[N+](C)[O-] | CN1CC(CCC(=O)Cl)CO1 | -128
C=[O+][O-].CC(=O)CCC(=O)Cl | CC1(CCC(=O)Cl)OCOO1 | -219
C#CCCC(=O)Cl.O=[O+][O-] | O=C(Cl)CCC1=COOO1 | -265
C#[N+][O-].O=C(Cl)CF | FCC1(Cl)OC=NO1 | -130
C=[N+]=[N-].CC#CCC(=O)Cl | CC#CCC1(Cl)CN=NO1 | -21
C=[N+]=[N-].CS(=O)(=O)CC(=O)Cl | CS1(=O)(CC(=O)Cl)CN=NO1 | 201
C#[N+][O-].NC(=O)CC(=O)Cl | NC(=O)CC1(Cl)OC=NO1 | -133
C=[N+](C)[O-].CCC(=O)Cl | CCC1(Cl)OCN(C)O1 | -54
C#[N+][O-].O=CCC(=O)Cl | O=CCC1(Cl)OC=NO1 | -125
N#CCCC(=O)Cl.O=[O+][O-] | O=C(Cl)CCC1=NOOO1 | -81
C#[N+][O-].O=C(Cl)COc1ccccc1 | O=C(Cl)COC1=CC=C[C@H]2ON=C[C@@H]12 | -56
C=[N+]=[N-].O=C(Cl)Cc1ccco1 | ClC1(Cc2ccco2)CN=NO1 | -16